Computed reactions and their energies (electronic energies, gas phase; machine-learned potential, ±3 kJ/mol)

# CN/C=N/[C@H]1C[Si@](C)(CBr)C1
1. CN/C=N/[C@@H]1CC[Si@@](C)(Br)C1; ΔE -202 kJ/mol
2. C=[Si](CBr)CC(C)/N=C/NC; ΔE 113 kJ/mol
3. CN/C=N/C(C)/C=[Si](/C)CBr; ΔE 111 kJ/mol